Loss of formic acid, calculated (gas phase, no zero-point energy; products apart; closed-shell steps only; machine-learned potential)

barrier, reaction energy in kcal/mol
C/C(=N\OCO)C([SiH3])Br>>CC(=N)C([SiH3])Br.O=CO  57.1 ± 2.1  -32.6 ± 0.6
C=C(N)OC(O)F>>C=C(N)F.O=CO  60.0 ± 0.5  3.0 ± 0.5
O=COC1=NCC1>>C=CC#N.O=CO  73.8 ± 0.5  -9.8 ± 0.5
CC(CC#CN)C(O)O>>CCCC#CN.O=CO  83.6 ± 0.6  2.4 ± 0.6